Calculated reactions, lowest barriers found (electronic energies, gas phase; reactants and products apart; closed-shell steps only; from a machine-learned potential)

{"reactant": "OCC(O)Cc1ccc(C(F)(F)F)cc1", "reactions_kj_mol": [{"product": "O.OC/C=C/c1ccc(C(F)(F)F)cc1", "barrier": 290, "reaction_energy": 59, "error": 4, "type": "loss of water"}, {"product": "OC[C@@H]1CC2=CC=C(C(F)(F)F)C[C@H]2O1", "barrier": 355, "reaction_energy": 97, "error": 5}, {"product": "OC[C@@H]1CC2=CC=C(C(F)(F)F)C[C@@H]2O1", "barrier": 365, "reaction_energy": 94, "error": 5}, {"product": "Cc1ccc(C(F)(F)F)cc1.O=CCO", "barrier": 369, "reaction_energy": 64, "error": 4}, {"product": "CO.O=CCc1ccc(C(F)(F)F)cc1", "barrier": 397, "reaction_energy": 84, "error": 4, "type": "loss of methanol"}, {"product": "C=O.OCCc1ccc(C(F)(F)F)cc1", "barrier": 448, "reaction_energy": 97, "error": 4, "type": "loss of formaldehyde"}]}


{"reactant": "FC(F)=S.OC(O)CCl", "reactions_kj_mol": [{"product": "OC(CCl)OC(F)(F)S", "barrier": 128, "reaction_energy": -67, "error": 3, "type": "addition"}, {"product": "F.OC(CCl)OC(F)=S", "barrier": 194, "reaction_energy": -45, "error": 3}]}


{"reactant": "C#CC(=C)/C(=C/C)C(C)C", "reactions_kj_mol": [{"product": "C#CC(C)=C=CC.C=CC", "barrier": 271, "reaction_energy": 143, "error": 2, "type": "loss of propene"}, {"product": "C=C1CC(C)/C(=C\\C)C1=C", "barrier": 280, "reaction_energy": -144, "error": 9}, {"product": "C.C#CC(=C)/C(C=C)=C/C", "barrier": 355, "reaction_energy": 69, "error": 2, "type": "loss of methane"}]}